Computed reactions, easiest found (gas phase, electronic energies; relative to separate molecules; products apart, ions in contact)

product, reaction energy, barrier (eV)

# CN1CCC(O)(O)OC1
CN(CO)CCC(=O)O	-0.15 ± 0.03	1.79 ± 0.03
CN1CCC(=O)OC1.O	+0.21 ± 0.03	1.91 ± 0.03  (loss of water)
CN1CC=C(O)OC1.O	+0.91 ± 0.03	2.77 ± 0.03  (loss of water)
CCN(C)COC(=O)O	-0.24 ± 0.03	3.50 ± 0.03
CNC1CCC(O)(O)O1	-0.29 ± 0.03	5.29 ± 0.09


# COCC(O)=S.N[C@@H]1N[C@@H]2CN12
COCC(=O)[S-].N/C=[NH+]\C1CN1	-1.40 ± 0.04	0.12 ± 0.04